Computed activation energies (gas phase, electronic energies; closed-shell steps only)

**CC(C)(C)C(C(=O)O)C(=O)O**

| product | barrier (kJ/mol) |
|---|---|
| CC(C)(C)C=C(O)O.O=C=O | 134 ± 2 |
| CC(C)(C)C1C(=O)OC1(O)O | 184 ± 2 |
| C=C(C)C.O=C(O)C=C(O)O | 249 ± 2 |
| CC(C)(C)C(C(=O)O)=C(O)O | 276 ± 2 |

**CCO/C=C(\OC)C(C)CO**

| product | barrier (kJ/mol) |
|---|---|
| C=C.CO[C@H](C=O)[C@H](C)CO | 205 ± 2 |

**C[C@H]1CCSC[C@@H]1O**

| product | barrier (kJ/mol) |
|---|---|
| CC1C=CSCC1.O | 302 ± 2 |
| CC1=CCSCC1.O | 312 ± 2 |
| C=C[C@H](C)[C@@H](O)CS | 335 ± 9 |
| CCCCSCC=O | 382 ± 2 |